Computed reactions and barriers (gas phase, electronic energies; reactants and products apart; closed-shell steps only; machine-learned potential)

reactant: CCC1CC=C(Br)[CH2:1]C1=[O:2]
product: CCC1CC=C(Br)[CH:1]=C1[OH:2]
bonds: broken C1–H3; formed O2–H3
barrier: 65.8 ± 0.7 kcal/mol
reaction energy: 9.3 ± 0.7 kcal/mol

reactant: CCC1C[CH:1]=[C:2](Br)[CH2:3]C1=O
product: CC[C@H]1C[C@H:1]2[C@@H:2](Br)[C@H:3]2C1=O
bonds: broken C3–H4; formed C1–C3, C2–H4
barrier: 71.8 ± 2.1 kcal/mol
reaction energy: 12.4 ± 0.7 kcal/mol

reactant: CC[CH:1]1CC=C(Br)CC1=[O:2]
product: CC[C:1]1=C([OH:2])CC(Br)=CC1
bonds: broken C1–H3; formed O2–H3
barrier: 72.5 ± 0.7 kcal/mol
reaction energy: 7.5 ± 0.7 kcal/mol

reactant: CCC1[CH2:1]C=[C:2](Br)C[C:3]1=[O:4]
product: CC[C@@H]1[CH:1]=C[C@@:2]2(Br)C[C@@:3]12[OH:4]
bonds: broken C1–H5; formed C2–C3, O4–H5
barrier: 76.5 ± 0.7 kcal/mol
reaction energy: 26.5 ± 0.7 kcal/mol

reactant: CC[CH:1]1[CH2:2]C=C(Br)C[C:3]1=O
product: CC/[CH:1]=[CH:2]/C=C(/Br)C[CH:3]=O
bonds: broken C1–C3, C2–H4; formed C3–H4
barrier: 79.1 ± 0.7 kcal/mol
reaction energy: 23.8 ± 0.7 kcal/mol

reactant: CC[CH:1]1CC=C(Br)[CH2:2][C:3]1=O
product: CC[CH2:1]C/C=C(/Br)[CH:2]=[C:3]=O
bonds: broken C1–C3, C2–H4; formed C1–H4
barrier: 86.6 ± 0.7 kcal/mol
reaction energy: 25.2 ± 0.7 kcal/mol

reactant: C/C=N/[N:1]=C/[NH2:2].ClCCC[N:4]=[CH2:3]
product: C/C=N/[N:1](C=[NH:2])[CH2:3][NH:4]CCCCl
bonds: broken N2–H5; formed N1–C3, H5–N4
barrier: 23.2 ± 0.9 kcal/mol
reaction energy: -10.9 ± 0.8 kcal/mol

reactant: [C-]#[N+]C(C=[NH:2])=[C:1]=C(F)CN=O
product: [C-]#[N+]C1=C[NH:2]/[C:1]1=C(\F)CN=O
bonds: formed C1–N2
barrier: 37.5 ± 0.8 kcal/mol
reaction energy: 1.4 ± 0.8 kcal/mol

reactant: N=C[C:2](=C=C(F)[CH2:1]N=O)[N+:3]#[C-:4]
product: N=C[C:2]#C/C(F)=[CH:1]\N=O.[N:3]#[CH:4]
bonds: broken C1–H5, C2–N3; formed C4–H5
barrier: 42.8 ± 1.0 kcal/mol
reaction energy: 0.1 ± 0.8 kcal/mol

reactant: O=NCC(F)=C=C(C=[NH:2])[N+]#[C-:1]
product: O=NCC(F)=C=C1C=[N:2][CH:1]=N1
bonds: broken N2–H3; formed C1–N2, C1–H3
barrier: 46.2 ± 0.8 kcal/mol
reaction energy: -24.9 ± 0.8 kcal/mol

reactant: [C-]#[N+][C:1](=C=C(F)CN=O)[CH:3]=[NH:2]
product: [C-]#[N+][CH:1]=C=C(F)CN=O.[N:2]#[CH:3]
bonds: broken C1–C3, N2–H4; formed C1–H4
barrier: 100.2 ± 0.8 kcal/mol
reaction energy: 11.2 ± 0.8 kcal/mol

reactant: [C-]#[N+]C(=C=C(F)CN=O)[CH:2]=[NH:1]
product: [C-]#[N+]C(=C=C(F)CN=O)[C:2]#[N:1].[H:3][H:4]
bonds: broken N1–H3, C2–H4; formed H3–H4
barrier: 105.4 ± 2.1 kcal/mol
reaction energy: 26.8 ± 0.8 kcal/mol

reactant: CCOB[CH:3]=[O:4].FCC/[CH:2]=N/[CH3:1]
product: CCOB[CH2:3][O:4][CH:2](CCF)N=[CH2:1]
bonds: broken C1–H5; formed C2–O4, H5–C3
barrier: 31.1 ± 0.8 kcal/mol
reaction energy: -11.4 ± 0.8 kcal/mol

reactant: C/N=C/C[CH2:1]F.CCO[BH:2][CH:3]=O
product: CCO[BH:2][CH:1](F)C/C=N/C.O=[CH2:3]
bonds: broken C1–H4, B2–C3; formed C1–B2, H4–C3
barrier: 53.1 ± 0.9 kcal/mol
reaction energy: 0.7 ± 0.8 kcal/mol